Hydrogen shift, calculated (gas phase, electronic energies; closed-shell steps only; machine-learned potential)

(barrier, reaction energy; kcal/mol)
- OC1=CC=C(Br)CN1 → OC1=[NH+][CH-]C(Br)=CC1: 53.3 ± 0.6, 28.7 ± 0.6
- CC1=CCN(C)N(C)C1 → CC1=C[CH-]N(C)[NH+](C)C1: 65.7 ± 0.6, 58.1 ± 0.7
- CC1(C)CCN(N)C1 → CC1(C)[CH-]C[NH+](N)C1: 76.8 ± 0.6, 71.8 ± 0.6
- Nc1ccc(C(=O)CC(=O)C=O)cc1 → N=C1C=CC(C(=O)CC(=O)C=O)=CC1: 80.5 ± 1.0, 29.1 ± 1.0
- COCC(=O)CC(=O)c1ccc(N)cc1 → COCC(=O)CC(=O)C1=CCC(=N)C=C1: 82.8 ± 1.1, 30.0 ± 1.1
- Nc1ccc(C(=O)CC(=O)C2CCC2)cc1 → N=C1C=CC(C(=O)CC(=O)C2CCC2)=CC1: 83.1 ± 1.1, 29.1 ± 1.1
- C1CC2CCN2C1 → [CH-]1C[NH+]2CCCC12: 85.8 ± 0.5, 65.3 ± 0.5
- CC(=O)CC(=O)CC(=O)Cc1ccccc1 → CC(=O)CC(=O)CC(=O)/C=C1/C=CC=CC1: 86.9 ± 0.7, 26.0 ± 0.7
- O=C=C1CC[NH+]1[BH2-]C1COC1 → [O+]#CC1C[CH-][NH+]1[BH2-]C1COC1: 88.4 ± 0.8, 52.7 ± 2.2
- CC1C(=N)NNC1=C=C=O → C[C@H]1C(=N)N=[NH+][C@@H]1C#C[O-]: 88.8 ± 2.1, 39.1 ± 2.1
- CC1C(=N)NNC1=C=C=O → C[C@H]1C(=N)N=[NH+][C@H]1C#C[O-]: 89.9 ± 2.1, 38.6 ± 2.1
- O=CCC(=O)Cc1ccccc1 → O=CCC(=O)/C=C1/C=CC=CC1: 90.6 ± 0.6, 26.8 ± 0.5